Computed reactions, easiest found (gas phase, no zero-point energy; products apart; ±3 kJ/mol)

Start: CSC=C=C(O)C(C)=S

| product | barrier (kJ/mol) | reaction energy (kJ/mol) | kind |
|---|---|---|---|
| CS/C=C1/C(=O)C1(C)S | 154 | 73 |  |
| CS/C=C1\C(=O)C1(C)S | 158 | 59 |  |
| C#CC(O)C(C)=S.C=S | 251 | 173 |  |
| CSC#C/C(O)=C(\C)S | 261 | 27 | [1,5] hydrogen shift |